Lowest calculated barriers found (gas phase, electronic energies; products apart; ±3 kJ/mol)

reaction, barrier, reaction energy (kJ/mol)
C=CC(S)OC(=O)CN -> C=CC=S.NCC(=O)O | 126 | 41
C=CC(S)OC(=O)CN -> NCC(=O)OC/C=C/S | 183 | -1
C=CC(OC(=O)CCO)c1ccccc1 -> C=CC(OC(=C)O)c1ccccc1.C=O | 210 | 199
C=CC(OC(C)=O)[Si](C)(C)C -> CC(=O)OC/C=C/[Si](C)(C)C | 179 | -11
C=CC(OC(C)=O)[Si](C)(C)C -> C=CC(OC(=C)O)[Si](C)(C)C | 308 | 116
C=CC(OC(C)=O)[Si](C)(C)C -> C=C[C@H]1O[C@](C)(O)C[Si]1(C)C | 343 | 37
C=CC(OC(C)=O)[Si](C)(C)C -> C=CCOC(C)=O.C=[Si](C)C | 391 | 217